Calculated relative energies of isomers, kcal/mol (electronic energies, gas phase; best shapes found; from a machine-learned potential, ±0.7 kcal/mol)

CC1=NC(C)(CCO)N=C1  0.0
C=NC1(C)CCOC(C)=N1  8.2
C=CC(C)(N=C)NC(C)=O  13.3
C=NC1(C)CCOC(=C)N1  23.5
C=NC(C)(CC=O)/N=C/C  26.4
C=CO/C(C)=N\C(C)=N/C  27.5
C=C=NC(C)(CCO)N=C  44.4

---

C/C=C(\C)CCOC=O  0.0
C=C(CC)CCOC=O  1.9
C/C=C1/CCOC(O)C1  3.3
C=C/C(=C/C)CC(O)O  11.1
C/C=C(\CC=O)CCO  13.6
C/C=C(\C=C\O)CCO  17.8